Isomers by computed energy, kcal/mol (electronic energies, gas phase; best shapes found; ±0.6 kcal/mol)

CC1SCCC1=C=CN  0
CSC(C)C(C)=C=C=N  18
C=C(C#CN)C(C)SC  18

CC(=O)NC(C)(C)ON  0
CC(C)(NCC=O)ON  26
CO/C=N/C(C)(C)ON  27
CC(C)(/N=C/CO)ON  28
CC(C)(N/C=C/O)ON  31
CC(C)(NC1CO1)ON  42

O=C1CC2C(Cl)=NCN12  0
C=C/C(Cl)=N\CN=C=O  7
O=C=CC1NCN=C1Cl  14
OC1=CC2C(Cl)=NCN12  28

C=COC1(C(=O)O)COCN1  0
C=COC(CO)(N=C)C(=O)O  11
O=CCO/C(O)=C1\COCN1  22